Easiest reactions found, calculated (gas phase, electronic energies; products apart; from a machine-learned potential, ±0.6 kcal/mol)

**N=C1[C@@H]2CPOC(=N[C@@H]1S)O2**
* N=C1[C@@H]2CPOC(=[NH+][C@@H]1[S-])O2, barrier 33.4 kcal/mol, ΔE 20.1 kcal/mol  ([1,3] hydrogen shift)
* N=C1OPCC(C(=N)C=S)O1, barrier 96.8 kcal/mol, ΔE -0.6 kcal/mol
* N=C1C(=O)CPO/C=N/C1S, barrier 99.3 kcal/mol, ΔE 3.0 kcal/mol
**COC(/C=C\O)=C1/CCOC1**
* CO/C(=C/C=O)C1CCOC1, barrier 23.1 kcal/mol, ΔE -7.4 kcal/mol  ([1,5] hydrogen shift)
* C=O.OCC=C=C1CCOC1, barrier 66.5 kcal/mol, ΔE 34.3 kcal/mol  (loss of formaldehyde)
* C=C/C(CO)=C(\C=C/O)OC, barrier 89.1 kcal/mol, ΔE 7.3 kcal/mol